Substitution at carbon, calculated barrier and reaction energy (gas phase, no zero-point energy; relative to the pair in contact; products in contact; from a machine-learned potential, ±0.6 kcal/mol)

(barrier, reaction energy; kcal/mol)
BrCC1CCC1.[F-] → FCC1CCC1.[Br-]: 4, -30
C=C[O-].CBr → C=COC.[Br-]: 5, -30
COC(=O)CBr.[C-]#N → COC(=O)CC#N.[Br-]: 6, -43
C=C[O-].CC(C)CBr → C=COCC(C)C.[Br-]: 9, -29
CC#CCBr.[Cl-] → CC#CCCl.[Br-]: 10, -6
C#CCCBr.[C-]#N → C#CCCC#N.[Br-]: 12, -44